Partners for C[Si](C)(Cl)CC1CC1: lowest calculated barriers found (electronic energies, gas phase; reactants and products apart; closed-shell steps only; machine-learned potential, ±0.8 kcal/mol)

- borane → BC1(C[Si](C)(C)Cl)CC1.[H][H] (barrier 14.9 kcal/mol, reaction energy -3.7 kcal/mol)
- boron trifluoride → C[Si](C)(F)CC1CC1.FB(F)Cl (barrier 26.7 kcal/mol, reaction energy 7.0 kcal/mol)
- formonitrile oxide → C[Si](C)(CC1CC1)O/N=C\Cl (barrier 33.1 kcal/mol, reaction energy -22.2 kcal/mol)
- hydrogen chloride → C.C[Si](Cl)(Cl)CC1CC1 (barrier 45.4 kcal/mol, reaction energy -26.1 kcal/mol)
- formic acid → CC1CC1.C[Si](C)(Cl)OC=O (barrier 52.4 kcal/mol, reaction energy -23.4 kcal/mol)
- acetic acid → C.CC(=O)O[Si](C)(Cl)CC1CC1 (barrier 54.3 kcal/mol, reaction energy -23.8 kcal/mol)
- hydrogen sulfide → CCC(S)C[Si](C)(C)Cl (barrier 54.9 kcal/mol, reaction energy -27.8 kcal/mol)
- vinyl alcohol → C[C@H](O)C[Si@](C)(Cl)CC1CC1 (barrier 73.5 kcal/mol, reaction energy -21.0 kcal/mol)
- silane → C[Si](C)(Cl)C[C@H]1C[C@H]1[SiH3].[H][H] (barrier 75.0 kcal/mol, reaction energy 4.6 kcal/mol)